[4+2] cycloaddition, calculated (gas phase, electronic energies; relative to separate molecules)

barrier, reaction energy in kJ/mol
CC1C=CCC1.Nc1ccccc1 | C[C@@H]1CC[C@@H]2[C@H]3C=C[C@](N)(C=C3)[C@H]12 | 182 ± 4 | +35 ± 4
[SiH3]C1C=CCC1.c1ccncc1 | [SiH3][C@@H]1CC[C@@H]2[C@@H]3C=C[C@@H](N=C3)[C@@H]21 | 130 ± 4 | -17 ± 4
N#CC1C=CCC1.c1c[nH]cn1 | N#C[C@@H]1CC[C@@H]2[C@H]1[C@H]1N=C[C@@H]2N1 | 123 ± 4 | -36 ± 4
FC(F)C1C=CCC1.Oc1ccccc1 | O[C@]12C=C[C@H](C=C1)[C@@H]1[C@H](C(F)F)CC[C@@H]12 | 184 ± 4 | +19 ± 4
C=C1PC1C=S.Fn1sccc1=S | FN1S[C@@H]2C=C1S[C@]1(C2)P[C@H]1C=S | 139 ± 4 | +15 ± 4
SC1C=CCC1.c1ccoc1 | S[C@@H]1CC[C@@H]2[C@H]1[C@@H]1C=C[C@H]2O1 | 115 ± 3 | -45 ± 3
C=CC(=C)OC.ClCC1C=CCC1 | COC1=CC[C@@H]2CC[C@@H](CCl)[C@@H]2C1 | 125 ± 4 | -168 ± 4
C1=CCCC1.C=CC=C | C1=CC[C@H]2CCC[C@H]2C1 | 98 ± 2 | -172 ± 2
N#CC1C=CCC1.c1ccncc1 | N#C[C@@H]1CC[C@H]2[C@H]3C=C[C@H](N=C3)[C@H]21 | 123 ± 4 | -28 ± 4
C1=CCC=C1.CCC1C=CCC1 | CC[C@@H]1CC[C@H]2[C@@H]1[C@@H]1C=C[C@H]2C1 | 92 ± 2 | -108 ± 2